Computed reactions, easiest found (gas phase, electronic energies; products apart, ions in contact; closed-shell steps only)

reaction, reaction energy, barrier (eV)
C=C(N)/C(N)=C/OC>>COC1CC(N)=C1N,0.39 ± 0.02,1.57 ± 0.02
C=C(N)/C(N)=C/OC>>CO/C=C(\[NH-])C(C)=[NH2+],1.08 ± 0.09,2.24 ± 0.02
C=C(N)/C(N)=C/OC>>CO/C=C(\N)C(C)=N,-0.19 ± 0.02,2.58 ± 0.02
FCc1cc(S)on1>>FCC1=NOC(=S)C1,0.24 ± 0.02,2.58 ± 0.02
FCc1cc(S)on1>>FCC1=NO[C@H]2S[C@@H]12,0.72 ± 0.02,2.63 ± 0.09
FCc1cc(S)on1>>O=C(S)/C=C1\NC1F,0.30 ± 0.02,2.80 ± 0.02
FCc1cc(S)on1>>O=N/C(=C\C=S)CF,2.03 ± 0.09,2.90 ± 0.09
N/C(Cl)=C/N(N)CO>>Cl.N=C=CN(N)CO,1.14 ± 0.02,1.63 ± 0.02
N/C(Cl)=C/N(N)CO>>C=O.N/N=C/C(N)Cl,0.34 ± 0.02,1.66 ± 0.02
N/C(Cl)=C/N(N)CO>>C=O.NN/C=C(/N)Cl,0.89 ± 0.02,2.00 ± 0.02
N/C(Cl)=C/N(N)CO>>N/C(Cl)=[C-]/N([NH3+])CO,2.59 ± 0.02,2.68 ± 0.02
N/C(Cl)=C/N(N)CO>>N=C(Cl)CN(N)CO,-0.21 ± 0.02,2.87 ± 0.02
O=CCN1C=[N+]1[BH-]1CON=C1F>>O=CC/N=C/N1BC(F)=NOC1,-3.85 ± 0.04,0.43 ± 0.04
NCc1cc(-c2cccs2)on1>>NCN=C=CC(=O)c1cccs1,-0.06 ± 0.04,2.17 ± 0.04
NCc1cc(-c2cccs2)on1>>NCc1cc(C2=[SH]#CC=C2)on1,3.57 ± 0.04,3.87 ± 0.04
CC(=S)C(=O)CN1CN1S>>CC(=S)C(=O)CNCN=S,-0.85 ± 0.09,1.32 ± 0.03
CC(=S)C(=O)CN1CN1S>>CC1=C(O)CN2CN2SS1,-0.25 ± 0.03,2.55 ± 0.03
CC(=S)C(=O)CN1CN1S>>CC(=S)/C(O)=C\N1CN1S,0.13 ± 0.03,3.09 ± 0.03
N/C(=C/O)C(F)(F)C(O)F>>F.N/C(C=O)=C(\F)C(O)F,0.41 ± 0.03,1.62 ± 0.03
N/C(=C/O)C(F)(F)C(O)F>>F.N/C(=C/O)C(F)(F)C=O,0.71 ± 0.03,2.26 ± 0.03
N/C(=C/O)C(F)(F)C(O)F>>N[C@H](C=O)C(F)(F)[C@@H](O)F,-0.29 ± 0.03,2.91 ± 0.03
N/C(=C/O)C(F)(F)C(O)F>>N[C@H]1[C@@H](O)O[C@H](F)C1(F)F,-0.43 ± 0.03,3.35 ± 0.03
N/C(=C/O)C(F)(F)C(O)F>>N/C(=C/O)C(F)F.O=CF,0.45 ± 0.03,3.74 ± 0.03
O=C1C(F)=CC1OF>>O=C/C=C(/F)C(=O)F,-4.42 ± 0.02,0.94 ± 0.04
O=C1C(F)=CC1OF>>O=C1OC(F)C=C1F,-4.82 ± 0.02,0.99 ± 0.03
O=C1C(F)=CC1OF>>O=C/C=C(/F)C#[O+].[F-],0.56 ± 0.09,1.05 ± 0.09